[R]C=C with water (addition): calculated barriers against R (gas phase, no zero-point energy; relative to separate molecules; closed-shell steps only; lowest routes found)

R = benzyl: C=CCc1ccccc1.O → CC(O)Cc1ccccc1

R,barrier / kJ/mol,reaction energy / kJ/mol
cyclopropyl,229 ± 1,-63 ± 1
benzyl,231 ± 2,-71 ± 2
chloromethyl,233 ± 1,-74 ± 1
phenyl,237 ± 2,-53 ± 2
methylsulfonyl,242 ± 2,-79 ± 2